Easiest computed reactions found for C1=C(c2ccccc2)C1, by partner (electronic energies, gas phase; relative to separate molecules; machine-learned potential)

1,3-butadiene: C1=CC[C@]2(c3ccccc3)C[C@@H]2C1, barrier 61 ± 2 kJ/mol, ΔE -275 ± 2 kJ/mol
aniline: N[C@@]12C=C[C@@H](C=C1)[C@H]1C[C@]12c1ccccc1, barrier 79 ± 5 kJ/mol, ΔE -56 ± 5 kJ/mol
nitrone: CN1C[C@H]2C=C(C3=CC3)C=C[C@H]2O1, barrier 114 ± 4 kJ/mol, ΔE 13 ± 4 kJ/mol
furan: C1=CC2=C3C[C@H]3[C@@H]3C=CO[C@@H]3[C@H]2C=C1, barrier 144 ± 3 kJ/mol, ΔE -14 ± 2 kJ/mol
methanethiol: CS[C@H]1C[C@@H]1c1ccccc1, barrier 175 ± 4 kJ/mol, ΔE -187 ± 3 kJ/mol
methylamine: NCC1(c2ccccc2)CC1, barrier 178 ± 9 kJ/mol, ΔE -200 ± 3 kJ/mol